Lowest calculated barriers found (gas phase, electronic energies; relative to the pair in contact; products in contact; closed-shell steps only; machine-learned potential)

product, barrier, reaction energy (kcal/mol)

C=[N+]([O-])[O-].N/C=C/CCl
C=CC=N.C=[N+]([O-])O.[Cl-]	5 ± 1	-8 ± 1  (loss of chloride)
C=CC=N.C[N+](=O)[O-].[Cl-]	18 ± 1	-8 ± 1  (loss of chloride)
C=CC(N)C[N+](=O)[O-].[Cl-]	25 ± 1	-29 ± 1
C=[N+]([O-])OC/C=C/N.[Cl-]	28 ± 1	-4 ± 1  (substitution at carbon)

* * *

C/C=C\Br.C=[N+]([O-])[O-]
C=[N+]([O-])O/C=C/C.[Br-]	29 ± 1	-23 ± 1  (substitution at carbon)

* * *

CC#[O+].CO[N+](=O)[O-]
COC(C)=O.O=[N+]=O	12 ± 1	-9 ± 1  (substitution at oxygen)
CON=O.[O+]#CCO	54 ± 1	-13 ± 1
CO[N+](=O)OC.[C-]#[O+]	65 ± 1	15 ± 1  (substitution at carbon)

* * *

CC#[O+].O=[N+]([O-])OCO
C=[OH+].CC(=O)[O-].O=[N+]=O	49 ± 2	43 ± 2
CC(=O)ON=O.OC=[OH+]	53 ± 1	-35 ± 1